[3,3] sigmatropic shift, calculated reaction energy and barrier (gas phase, electronic energies; closed-shell steps only)

reaction energy, barrier in kcal/mol
- CC12C=CN(C1)O/C(=N/Cl)C2 → C[C@@]12CN=C[C@@H]1N(Cl)C(=O)C2: -59.2 ± 0.8, 13.1 ± 0.8
- C#CSC(CO)C(=C)O → OC/C=C(\O)CC=C=S: -17.2 ± 0.6, 21.2 ± 0.6
- C=C=C(C)C1(C)OC1=O → C=C1OC(=O)C(C)=C1C: -56.0 ± 0.4, 24.4 ± 0.4
- C=NC(=S)[C@@H]1C=C[C@H]1O → O[C@H]1C=C[C@@H]1CN=C=S: -17.1 ± 0.6, 29.0 ± 0.6
- C=C1CCC(=N)ON1 → N=C1CCC(=O)NC1: -58.1 ± 0.6, 29.6 ± 0.6
- C=CN(CC=S)C(C)O → C=CSC/C=N/C(C)O: -6.3 ± 0.6, 30.7 ± 0.6
- [BH3-][S+]=C=NCc1ccncc1 → [BH3-][S+](C#N)C1C=NC=CC1=C: +28.4 ± 0.8, 38.5 ± 0.8
- C/C=C1\CCC(=O)C(=O)O1 → CC1OC(=C=O)CCC1=O: +21.5 ± 0.4, 56.4 ± 0.4
- C=C[C@@H]1C(=C=O)[C@]2(F)C[C@H]1C2 → F[C@]12C#COC/C=C\[C@H](C1)C2: +42.0 ± 0.8, 60.1 ± 0.8
- CC[C@@H]1C=NN[C@]12CNC2=O → CC[C@H]1C2=C(NC2)O[C@H]1N=N: +64.0 ± 0.8, 93.8 ± 0.8